Substituent effects on [R]C(C=C)N=C=O, calculated (electronic energies, gas phase; closed-shell steps only; lowest routes found; ±0.6 kcal/mol)

R = cyano: C=CC(C#N)N=C=O → N#CC1C=CC(=O)N1

| R | barrier relative to R = H (kcal/mol) | reaction energy (kcal/mol) |
|---|---|---|
| aminomethyl | 0.0 | -15.1 |
| isopropyl | 0.2 | -15.7 |
| methyl | -0.2 | -15.7 |
| cyano | 1.9 | -16.3 |
| trifluoromethyl | 0.7 | -16.7 |
| formyl | 1.6 | -14.9 |
| methoxy | 5.0 | -14.2 |
| methoxycarbonyl | 2.8 | -15.1 |
| difluoromethyl | 1.2 | -14.6 |
| methylthio | 0.6 | -14.6 |
| H | 0.0 | -15.8 |
| hydroxymethyl | -0.4 | -15.5 |
| trifluoromethoxy | 6.4 | -16.3 |
| dimethylphosphino | -3.3 | -17.1 |
| chloromethyl | 1.4 | -16.4 |
(R = H: 75.2 kcal/mol)